Isomers, calculated energies in kcal/mol (electronic energies, gas phase; best shapes found; ±0.6 kcal/mol)

isomer,energy
O=C(O)C1CCCOS1,0.0
O=C(O)C(=S)CCCO,2.3
O=C1SC1(O)CCCO,20.5
O=C1OC1(S)CCCO,27.0
OCC/C=C(\[S-])C(O)=[OH+],43.8